Computed reactions, easiest found (electronic energies, gas phase; reactants and products apart; closed-shell steps only)

**O=C(CC(F)F)/N=C\Cl**
* C=C(F)F.O=C=NCCl, Ea = 2.64 ± 0.03 eV   ΔE = 0.87 ± 0.03 eV
* Cl.O=C1CC(F)(F)C=N1, Ea = 3.34 ± 0.03 eV   ΔE = 0.13 ± 0.03 eV  (loss of hydrogen chloride)

**COC/C(O)=C(C)\C=C\[SiH3]**
* C=C(O)C(C)/C=C/[SiH3].C=O, Ea = 2.42 ± 0.03 eV   ΔE = 0.70 ± 0.03 eV  (loss of formaldehyde)
* COCC(=O)C(C)/C=C/[SiH3], Ea = 2.88 ± 0.03 eV   ΔE = -0.03 ± 0.03 eV  ([1,3] hydrogen shift)
* CC1=C(O)COCC([SiH3])C1, Ea = 4.44 ± 0.03 eV   ΔE = -0.40 ± 0.03 eV

**COOc1ccc(C=O)cc1**
* C=O.O=CC1=CCC(=O)C=C1, Ea = 0.98 ± 0.03 eV   ΔE = -1.21 ± 0.02 eV  (loss of formaldehyde)

**C#Cc1ccccc1.CN=[N+]=[N-]**
* Cn1nncc1-c1ccccc1, Ea = 0.80 ± 0.04 eV   ΔE = -2.99 ± 0.04 eV  ([3+2] cycloaddition)
* C#CC1=C[C@@H]2N=NN(C)[C@@H]2C=C1, Ea = 1.43 ± 0.04 eV   ΔE = 0.27 ± 0.04 eV  ([3+2] cycloaddition)
* C#C[C@@]12C=CC=C[C@@H]1N(C)N=N2, Ea = 1.54 ± 0.04 eV   ΔE = 0.45 ± 0.04 eV  ([3+2] cycloaddition)
* C#C[C@@]12C=CC=C[C@@H]1N=NN2C, Ea = 1.54 ± 0.04 eV   ΔE = 0.43 ± 0.04 eV  ([3+2] cycloaddition)

**COC1OC(=O)NS1**
* COC1OC(O)=NS1, Ea = 2.29 ± 0.02 eV   ΔE = 0.34 ± 0.02 eV  ([1,3] hydrogen shift)
* COC(=O)NSC=O, Ea = 2.36 ± 0.02 eV   ΔE = -0.44 ± 0.03 eV
* COC(=O)SNC=O, Ea = 3.21 ± 0.02 eV   ΔE = -0.51 ± 0.02 eV
* NSC1OCC(=O)O1, Ea = 3.61 ± 0.02 eV   ΔE = -0.03 ± 0.02 eV

**C=C/C=N/N(C)CN**
* C=C[CH-]/[NH+]=N\C.C=N, Ea = 1.94 ± 0.03 eV   ΔE = 1.67 ± 0.02 eV
* C=CC/N=N/C.C=N, Ea = 2.40 ± 0.02 eV   ΔE = 1.19 ± 0.02 eV
* C=C/[C-]=N/[NH+](C)CN, Ea = 2.53 ± 0.02 eV   ΔE = 2.13 ± 0.02 eV  ([1,3] hydrogen shift)
* C=C/C=N/NC.C=N, Ea = 2.81 ± 0.02 eV   ΔE = 0.95 ± 0.02 eV
* C/C=C\N1C(N)N1C, Ea = 3.27 ± 0.03 eV   ΔE = 0.58 ± 0.02 eV
* C=C=CNN(C)CN, Ea = 3.28 ± 0.02 eV   ΔE = 1.14 ± 0.02 eV  ([1,3] hydrogen shift)

**CCC1OC(C)([BH-]2[NH2+]O2)O1**
* CC(=O)[BH-]1[NH2+]O1.CCC=O, Ea = 1.52 ± 0.03 eV   ΔE = -0.09 ± 0.03 eV  (retro-[2+2] cycloaddition)

**C=C[C@@H](N=N)[C@H](C)O**
* C=C/C=N/N.CC=O, Ea = 1.17 ± 0.02 eV   ΔE = 0.20 ± 0.02 eV  (loss of acetaldehyde)
* C=C[C-]([NH+]=N)C(C)O, Ea = 2.49 ± 0.02 eV   ΔE = 0.37 ± 0.02 eV  ([1,2] hydrogen shift)
* C#C.CC(O)/C=N/N, Ea = 2.58 ± 0.02 eV   ΔE = 1.38 ± 0.02 eV  (loss of acetylene)
* C=C/C(=N/N)C(C)O, Ea = 2.81 ± 0.02 eV   ΔE = -0.39 ± 0.02 eV  ([1,3] hydrogen shift)
* C[C@@H]1OCC[C@H]1N=N, Ea = 3.10 ± 0.02 eV   ΔE = -0.51 ± 0.02 eV
* C=C[C@H]1O[C@H]1C.N=N, Ea = 3.76 ± 0.02 eV   ΔE = 1.43 ± 0.02 eV

**CN(O)C(C)(C)N(C)O**
* C=NC(C)(C)N(C)O.O, Ea = 2.68 ± 0.03 eV   ΔE = -0.99 ± 0.03 eV  (loss of water)
* C=C(C)N(C)O.CNO, Ea = 3.04 ± 0.03 eV   ΔE = 0.91 ± 0.03 eV
* CN(C)C(C)(O)N(C)O, Ea = 3.38 ± 0.03 eV   ΔE = -1.37 ± 0.03 eV
* CN(O)C1(C)CN1C.O, Ea = 3.80 ± 0.09 eV   ΔE = -0.33 ± 0.03 eV  (loss of water)

**C/C=N/C(C=N)=C/C**
* C=CC(=C\N)/N=C/C, Ea = 1.33 ± 0.02 eV   ΔE = 0.09 ± 0.02 eV  ([1,5] hydrogen shift)
* C[C@@H]1N=C(C=N)[C@H]1C, Ea = 1.61 ± 0.02 eV   ΔE = 0.18 ± 0.02 eV  (ring closure (ring of 4))
* C=C/N=C(/C=N)CC, Ea = 2.89 ± 0.02 eV   ΔE = 0.04 ± 0.02 eV  ([1,5] hydrogen shift)
* C=C/C(C=N)=N/CC, Ea = 3.90 ± 0.03 eV   ΔE = 0.36 ± 0.02 eV  ([1,5] hydrogen shift)

**CC/C=C/Cl**
* C#CCC.Cl, Ea = 3.23 ± 0.02 eV   ΔE = 1.25 ± 0.02 eV  (loss of hydrogen chloride)
* ClC1CCC1, Ea = 3.49 ± 0.09 eV   ΔE = 0.10 ± 0.02 eV
* ClCC1CC1, Ea = 3.51 ± 0.09 eV   ΔE = 0.25 ± 0.02 eV

**C1=CCC=C1.CN(C)c1ccccc1**
* CN(C)[C@@]12C=CC=C[C@@H]1[C@@H]1C=C[C@H]2C1, Ea = 1.64 ± 0.05 eV   ΔE = 0.36 ± 0.04 eV  ([4+2] cycloaddition)